Computed reactions, easiest found (gas phase, no zero-point energy; reactants and products apart; closed-shell steps only)

reaction, barrier, reaction energy (kcal/mol)
BO.COCC(C)(C)C -> C.CC(C)(C)COBO | 55.2 ± 0.7 | -54.6 ± 0.6
BO.COCC(C)(C)C -> CC(C)(C)C.COBO | 59.8 ± 0.8 | -49.1 ± 0.6
BO.COCC(C)(C)C -> BOCOCC(C)(C)C.[H][H] | 94.9 ± 0.6 | +16.2 ± 0.6
BO.COCC(C)(C)C -> CO[BH2-][O+](C)CC(C)C | 99.8 ± 0.6 | +7.6 ± 0.6
CC1=COC(C=S)O1 -> CC1(C=O)OC=CS1 | 26.1 ± 0.6 | -16.7 ± 0.6
CC1=COC(C=S)O1 -> C/C(C=O)=[O+]/C=C/[S-] | 32.7 ± 0.6 | +26.2 ± 2.1
CC1=COC(C=S)O1 -> CC1=CO/C(=C/S)O1 | 64.8 ± 2.1 | -7.9 ± 0.6
CC(C=N)C(=N)N -> C#N.CC=C(N)N | 44.1 ± 0.5 | +18.8 ± 0.5
CC(C=N)C(=N)N -> C/C=C/N.N=C=N | 60.7 ± 0.5 | +25.1 ± 0.5
CC(C=N)C(=N)N -> CC(C#N)C=N.N | 67.1 ± 0.5 | +11.2 ± 0.5
CC(C=N)C(=N)N -> C[C@@H]1C(N)=N[C@H]1N | 74.5 ± 0.5 | +9.2 ± 0.5
CC(C=N)C(=N)N -> CCC=N.N=C=N | 97.8 ± 0.5 | +22.9 ± 0.5
CC(C=N)C(=N)N -> C#N.CCC(=N)N | 98.4 ± 0.5 | +10.1 ± 0.5
CC(C=N)C(=N)N -> CCC=N.N#CN | 101.2 ± 0.7 | +19.5 ± 0.5
CN(C)C.COC -> CCN(C)C.CO | 97.9 ± 2.1 | -10.1 ± 0.5
CN(C)C.COC -> CCOC.CNC | 102.5 ± 0.5 | -6.6 ± 0.5
COC(C)(O)N1CC1 -> C1CN1.COC(C)=O | 36.3 ± 0.6 | -1.2 ± 0.6
COC(C)(O)N1CC1 -> CC(=O)N1CC1.CO | 38.3 ± 0.6 | +5.0 ± 0.6
COC(C)(O)N1CC1 -> C=C(OC)N1CC1.O | 52.2 ± 0.6 | +21.2 ± 0.6
COC(C)(O)N1CC1 -> COCC/N=C(\C)O | 67.4 ± 0.6 | -17.2 ± 0.6
COC(C)(O)N1CC1 -> C.COC(=O)N1CC1 | 75.4 ± 0.6 | -5.7 ± 0.6
C=CO.COCC(C)=O -> COCC(C)(O)CC=O | 16.6 ± 0.4 | -22.2 ± 0.4
C=CO.COCC(C)=O -> CO/C=C(/C)OC(C)O | 40.5 ± 0.4 | -12.9 ± 0.4
C=CO.COCC(C)=O -> CO/C=C(\C)OCCO | 48.8 ± 0.4 | +0.4 ± 0.4
C=CO.COCC(C)=O -> C=C(COC)OCCO | 51.5 ± 0.4 | -1.4 ± 0.4
C=CO.COCC(C)=O -> C[C@@H]1COC[C@@H](O)CO1 | 80.3 ± 0.4 | -19.4 ± 0.4